[R]C1=CC(=O)NC1=O with hydrogen bromide (addition): calculated barriers for 9 substituents R (gas phase, no zero-point energy; relative to separate molecules; lowest routes found; ±3 kJ/mol)

R = ethyl: Br.CCC1=CC(=O)NC1=O → CCC1=CC(=O)NC1(O)Br

| R | barrier relative to R = H (kJ/mol) | reaction energy (kJ/mol) |
|---|---|---|
| 2-hydroxyethyl | -5 | 4 |
| H | 0 | 11 |
| ethyl | 3 | 10 |
| isopropyl | 4 | 14 |
| trimethylsilyl | 4 | 12 |
| acetamido | 5 | 13 |
| silyl | 6 | 12 |
| 2-thienyl | 16 | 15 |
| fluoro | 17 | 4 |
(R = H: 61 kJ/mol)